Computed reactions and their energies (electronic energies, gas phase; relative to separate molecules; closed-shell steps only; ±0.04 eV)

From CB1CCOC1.C[C@@H](Cl)[C@@H](N)S

| product | reaction energy (eV) |
|---|---|
| CB(CO)CCS[C@H](N)[C@@H](C)Cl | -0.52 |